Partners for O=C(O)CC(=O)Cl: lowest computed barriers found (gas phase, electronic energies; relative to separate molecules; products apart, ions in contact; from a machine-learned potential, ±0.8 kcal/mol)

| partner | products | barrier (kcal/mol) | reaction energy (kcal/mol) |
|---|---|---|---|
| methylamine | CNC(=O)CC(=O)O.Cl | 4.9 | -19.5 |
| isoprene | C=CC(=C)CC(O)(Cl)CC(=O)O | 31.4 | -11.7 |
| furan | O=C(O)C[C@@]1(Cl)O[C@H]2C=C[C@@H]1O2 | 24.7 | +7.8 |
| nitrone | CN(CCl)OC(=O)CC(=O)O | 9.2 | -23.2 |
| formic acid | O=COC(O)(O)CC(=O)Cl | 15.8 | -0.2 |
| methylborane | CBCl.O=CCC(=O)O | 8.7 | -29.7 |
| 1,3-butadiene | O=C(O)CC1(Cl)CC=CCO1 | 30.1 | -20.1 |
| trimethylphosphine | C[P+](C)(C)C(=O)CC(=O)O.[Cl-] | 5.7 | -6.3 |
| hydrogen chloride | O=C(Cl)CC(O)(O)Cl | 30.8 | +1.7 |
| methyl hydroperoxide | COOC(O)(Cl)CC(=O)O | 37.5 | -11.4 |
| silane | O=CCC(=O)O.[SiH3]Cl | 37.7 | -26.3 |
| cyclopentadiene | O=C(O)C[C@@]1(Cl)O[C@H]2C=C[C@@H]1C2 | 23.3 | -7.0 |
| 2-methoxybutadiene | COC1=CCOC(O)(CC(=O)Cl)C1 | 36.2 | -7.6 |